Calculated reactions, lowest barriers found (gas phase, electronic energies; reactants and products apart; closed-shell steps only)

CO[C@H](C=O)[C@H](C)Cl

| product | barrier (kcal/mol) | reaction energy (kcal/mol) | kind |
|---|---|---|---|
| C/C=C(/C=O)OC.Cl | 55.1 ± 0.6 | 12.3 ± 0.6 | loss of hydrogen chloride |
| C=CC(C=O)OC.Cl | 60.8 ± 0.6 | 20.7 ± 0.6 | loss of hydrogen chloride |
| C=CCl.CO/C=C/O | 62.6 ± 0.6 | 37.1 ± 0.6 |  |
| C=O.CO/C=C(\C)Cl | 76.0 ± 0.6 | 28.7 ± 0.6 | loss of formaldehyde |
| C=O.C[C@H](Cl)[C@@H]1CO1 | 80.5 ± 0.6 | 30.6 ± 0.6 | loss of formaldehyde |

---

N[C@@H]1O[C@@H](F)O1

| product | barrier (kcal/mol) | reaction energy (kcal/mol) | kind |
|---|---|---|---|
| NC=O.O=CF | 18.9 ± 0.4 | -15.1 ± 0.4 | retro-[2+2] cycloaddition |

---

C/C(=C\O)C(=N)C(=S)N(C)S

| product | barrier (kcal/mol) | reaction energy (kcal/mol) | kind |
|---|---|---|---|
| C/C(CO)=C(\[NH-])C(=S)[N+](C)=S | 42.9 ± 2.2 | 33.9 ± 2.2 | [1,6] hydrogen shift |
| C[C@H]1C(=N)C(=S)N(C)S[C@@H]1O | 49.2 ± 0.8 | -15.7 ± 0.8 |  |

---

CC[C@](C)(O)S[C@@H](C)N

| product | barrier (kcal/mol) | reaction energy (kcal/mol) | kind |
|---|---|---|---|
| CC(N)S.CCC(C)=O | 52.5 ± 0.6 | 11.2 ± 0.6 |  |
| C=CN.CCC(C)(O)S | 54.2 ± 0.6 | 23.1 ± 0.6 |  |
| C/C=C(/C)O.CC(N)S | 61.5 ± 0.6 | 21.8 ± 0.6 |  |
| C=C(CC)SC(C)N.O | 75.8 ± 0.6 | 17.2 ± 0.6 | loss of water |
| C/C=C(\C)SC(C)N.O | 78.8 ± 0.6 | 17.0 ± 0.6 | loss of water |

---

CB(C)C(C)CC#CF

| product | barrier (kcal/mol) | reaction energy (kcal/mol) | kind |
|---|---|---|---|
| C=CCC#CF.CBC | 36.7 ± 0.6 | 33.6 ± 0.6 |  |
| C=C=CF.C=CB(C)C | 43.9 ± 0.6 | 10.7 ± 0.6 |  |

---

CC(NF)/C(O)=C/S

| product | barrier (kcal/mol) | reaction energy (kcal/mol) | kind |
|---|---|---|---|
| CC(=N)/C(O)=C/S.F | 46.4 ± 0.6 | -45.8 ± 0.6 | loss of hydrogen fluoride |
| CC(N)(F)/C(O)=C/S | 54.3 ± 0.6 | -53.5 ± 0.6 |  |
| CC(NF)C(=O)C=S.[H][H] | 63.5 ± 0.6 | 30.4 ± 0.6 | loss of hydrogen |
| CC(NF)C(=O)CS | 65.2 ± 0.6 | -6.0 ± 0.6 | [1,3] hydrogen shift |
| C=C/C(O)=C/S.NF | 71.0 ± 0.6 | 20.0 ± 0.6 |  |

---

CNOC#CF.O=C1[C@H](Br)[C@@H]1F

| product | barrier (kcal/mol) | reaction energy (kcal/mol) | kind |
|---|---|---|---|
| CNO/C(=C\F)OC1=C(F)C1Br | 36.5 ± 0.8 | -43.8 ± 0.8 | addition |

---

CC(=O)C(C)CSS

| product | barrier (kcal/mol) | reaction energy (kcal/mol) | kind |
|---|---|---|---|
| C[C@H]1CSS[C@]1(C)O | 35.4 ± 0.6 | -3.2 ± 0.6 |  |
| CC(=O)C(C)C=S.S | 68.3 ± 2.1 | 25.4 ± 0.6 | loss of hydrogen sulfide |
| C=C(O)C(C)CSS | 70.9 ± 0.6 | 12.8 ± 0.6 | [1,3] hydrogen shift |
| CCCSSC(C)=O | 71.2 ± 0.6 | -4.8 ± 0.6 |  |
| C/C(O)=C(\C)CSS | 73.1 ± 0.6 | 9.6 ± 0.6 | [1,3] hydrogen shift |
| C.CC1CSSC1=O | 77.0 ± 0.6 | -0.6 ± 0.6 | loss of methane |
| CC(=O)C(C)(C)SS | 80.4 ± 0.6 | -1.6 ± 0.6 |  |

---

C=CC#CCF

| product | barrier (kcal/mol) | reaction energy (kcal/mol) | kind |
|---|---|---|---|
| CC=C=C=CF | 69.2 ± 0.5 | 7.9 ± 0.4 | [1,5] hydrogen shift |
| C=CC1=C(F)C1 | 76.2 ± 2.1 | 20.0 ± 0.4 |  |
| C=C=C=C=C.F | 79.8 ± 0.5 | 25.9 ± 0.4 | loss of hydrogen fluoride |
| C=C=C=CCF | 81.1 ± 0.4 | 7.9 ± 0.4 | [1,5] shift of a group |
| FCC1=C2CC12 | 96.5 ± 0.4 | 41.9 ± 0.4 |  |

---

C=C[C@H](C)[C@H](F)ONC

| product | barrier (kcal/mol) | reaction energy (kcal/mol) | kind |
|---|---|---|---|
| C=C[C@H](C)[C@@H](O)F.C=N | 57.6 ± 0.6 | -18.8 ± 0.6 |  |
| C[C@H]1CCN(C)O[C@H]1F | 61.6 ± 0.6 | -17.2 ± 0.6 |  |

---

C[C@]1(Cl)C(=O)[C@H]1Cl

| product | barrier (kcal/mol) | reaction energy (kcal/mol) | kind |
|---|---|---|---|
| C/C(Cl)=C/C(=O)Cl | 22.6 ± 0.5 | -38.2 ± 0.5 |  |
| C/C(=C/Cl)C(=O)Cl | 24.4 ± 0.5 | -34.4 ± 0.5 |  |

---

S=NC1CNC1

| product | barrier (kcal/mol) | reaction energy (kcal/mol) | kind |
|---|---|---|---|
| C=NC/C=N\S | 22.1 ± 2.1 | -23.6 ± 2.0 |  |
| C1=NSCNC1 | 27.0 ± 2.0 | -40.4 ± 2.0 | [1,3] shift of a group |
| C=[NH+]C/C=N/[S-] | 30.7 ± 2.0 | 17.5 ± 2.1 | ring opening |
| [S-]NC1C=[NH+]C1 | 49.3 ± 2.0 | 19.7 ± 2.0 | [1,3] hydrogen shift |
| SN=C1CNC1 | 52.2 ± 2.0 | -18.1 ± 2.0 | [1,3] hydrogen shift |